Partners for C=CC(F)F: lowest computed barriers found (electronic energies, gas phase; relative to separate molecules; from a machine-learned potential, ±0.6 kcal/mol)

formaldehyde oxide: FC(F)C1COOC1, barrier -0.9 kcal/mol, ΔE -66.4 kcal/mol
dimethylborane: CB(C)C(C)C(F)F, barrier 3.0 kcal/mol, ΔE -35.9 kcal/mol
formonitrile oxide: FC(F)C1CC=NO1, barrier 11.1 kcal/mol, ΔE -46.8 kcal/mol
cyclopentadiene: FC(F)[C@H]1C[C@@H]2C=C[C@H]1C2, barrier 18.1 kcal/mol, ΔE -29.9 kcal/mol
imidazole: FC(F)[C@H]1C[C@@H]2N=C[C@H]1N2, barrier 23.9 kcal/mol, ΔE -6.3 kcal/mol
pyridine: FC(F)[C@H]1C[C@H]2C=C[C@@H]1N=C2, barrier 29.1 kcal/mol, ΔE -7.8 kcal/mol
dimethylamine: CN(C)CCC(F)F, barrier 34.9 kcal/mol, ΔE -23.8 kcal/mol
formic acid: O=COCCC(F)F, barrier 35.9 kcal/mol, ΔE -17.7 kcal/mol
methyl vinyl ether: COCCCC=C(F)F, barrier 38.9 kcal/mol, ΔE -17.5 kcal/mol